Loss of formaldehyde: 6 computed examples (gas phase, electronic energies; closed-shell steps only; machine-learned potential)

(barrier; kcal/mol)
CC#COCO | C=O.CC#CO | 49.6 ± 0.3
C=CN(CO)/N=C(/C)Cl | C=CN/N=C(/C)Cl.C=O | 46.8 ± 0.7
COC(C)(C)C(=O)NP | C=O.CC(C)=C(O)NP | 68.9 ± 0.7
COC(=S)OCBr | C=O.S=COCBr | 87.4 ± 2.1
OC[SiH2]Cl | C=O.[SiH3]Cl | 98.0 ± 0.3
CC1(CCO)CNC=N1 | C=O.CC1(C)CNC=N1 | 96.8 ± 0.6